Calculated reaction path (gas phase, no zero-point energy; ±0.4 kcal/mol)

CC1=NC1C=N → C=C1[N-]C1C=[NH2+] ([1,5] hydrogen shift)

Reactant (Å):
C -0.3 -0.6 -1.8
C -0.4 -0.7 -0.4
N -0.3 -1.5 0.6
C -0.7 -0.1 0.9
C 0.4 0.8 1.5
N 1.5 0.9 0.9
H -0.1 -1.6 -2.3
H 0.5 0.1 -2.1
H -1.3 -0.2 -2.3
H -1.7 0.1 1.3
H 0.2 1.3 2.4
H 2.2 1.5 1.4

Transition state (Å), 41.1 kcal/mol above it:
C -0.2 -0.5 -1.6
C -0.6 -1.0 -0.4
N -0.4 -1.8 0.6
C -0.8 -0.3 1.0
C 0.2 0.7 1.2
N 1.2 0.7 0.4
H 0.2 -1.2 -2.3
H 0.9 0.2 -0.7
H -0.8 0.3 -2.0
H -1.7 -0.2 1.5
H 0.1 1.5 1.9
H 1.9 1.5 0.5

Product (Å), at 29.4 kcal/mol:
C -0.9 -0.5 -1.8
C -0.5 -0.9 -0.6
N -0.0 -1.6 0.3
C -0.6 -0.2 0.8
C 0.3 0.8 1.1
N 1.6 0.6 0.8
H -0.9 -1.3 -2.6
H 1.8 -0.3 0.4
H -1.4 0.4 -2.0
H -1.6 -0.2 1.3
H 0.0 1.7 1.6
H 2.2 1.4 0.9

Changing bonds at start, saddle and product (Å; atoms numbered as listed): C1-H8 1.09, 1.59, 3.57; N6-H8 3.22, 1.21, 1.01